Computed reactions, easiest found (gas phase, no zero-point energy; reactants and products apart; closed-shell steps only)

reaction, barrier, reaction energy (kJ/mol)
C#N.N#CC1CO1>>N=CN=C=C1CO1  217 ± 2  135 ± 2
C#N.N#CC1CO1>>N#CC1CN=CO1  263 ± 9  -160 ± 2
C#N.N#CC1CO1>>N#CC(C#N)CO  268 ± 2  -156 ± 2
C#N.N#CC1CO1>>C1=NC2=NC2CO1  294 ± 2  41 ± 2
C#N.N#CC1CO1>>C=NN=C=C1CO1  299 ± 2  228 ± 2
C/C=C\O[C@H]1O[C@@H]1C>>C[C@@H](C=O)[C@@H](C)C=O  214 ± 1  -138 ± 1
C/C=C\O[C@H]1O[C@@H]1C>>C/C=C\OC(C)C=O  236 ± 1  -64 ± 1
C/C=C\O[C@H]1O[C@@H]1C>>C/C=C/OC(C)C=O  237 ± 1  -61 ± 1
C/C=C\O[C@H]1O[C@@H]1C>>C/C=C\OC(=O)CC  246 ± 9  -167 ± 1
C/C=C\O[C@H]1O[C@@H]1C>>C/C=C\OCC(C)=O  250 ± 1  -80 ± 1
C/C=C\O[C@H]1O[C@@H]1C>>C=CC(O)O/C=C\C  260 ± 1  -44 ± 1
C/C=C\O[C@H]1O[C@@H]1C>>C[C@@H](O)[C@@H]1CC=CO1  280 ± 1  -116 ± 1
C/C=C\O[C@H]1O[C@@H]1C>>C=CC=O.CC1CO1  305 ± 1  50 ± 1
C=C[C@]12CC[C@@]1(N)OC2>>C=CC(=C)CCC(N)=O  112 ± 3  -167 ± 3
C=C[C@]12CC[C@@]1(N)OC2>>C/C=C1/CCC(=N)OC1  135 ± 3  -134 ± 3
C=C[C@]12CC[C@@]1(N)OC2>>C/C=C1\CCC(=N)OC1  144 ± 3  -140 ± 3
C=C[C@]12CC[C@@]1(N)OC2>>C=CC1=C(N)CC1.C=O  175 ± 3  53 ± 3
C=C[C@]12CC[C@@]1(N)OC2>>C=CC1(CO)CCC1=N  234 ± 3  -40 ± 3
C=C[C@]12CC[C@@]1(N)OC2>>C=CC1CCC(=N)OC1  286 ± 3  -128 ± 3
C=C[C@]12CC[C@@]1(N)OC2>>C=CC1(CC)COC1=N  307 ± 3  -66 ± 3
C[C@H]1C(=N)[C@@H]2O[C@@H]2C1=O>>CC1C(=N)C(=O)CC1=O  243 ± 9  -99 ± 3
C[C@H]1C(=N)[C@@H]2O[C@@H]2C1=O>>C[C@@H]1C(=O)[C@H]2OC2=C1N  302 ± 3  216 ± 3
C[C@H]1C(=N)[C@@H]2O[C@@H]2C1=O>>CC1=C(O)[C@H]2O[C@H]2C1=N  326 ± 3  29 ± 3
C[C@H]1C(=N)[C@@H]2O[C@@H]2C1=O>>C[C@H]1C(=N)[C@@H]2OC2=C1O  335 ± 3  287 ± 3
C[C@H]1C(=N)[C@@H]2O[C@@H]2C1=O>>CCC(=O)[C@H]1O[C@H]1C#N  390 ± 3  19 ± 3
C[C@H]1C(=N)[C@@H]2O[C@@H]2C1=O>>C[C@@H](C#N)C(=O)[C@@H]1CO1  411 ± 3  13 ± 3
C=C=COC(C)(C[SiH3])N(C)S>>C=CC1OC(C)(C[SiH3])[N+]1(C)[S-]  123 ± 3  -31 ± 3
C=C=COC(C)(C[SiH3])N(C)S>>C=C=COC(C)(C[SiH3])[NH+](C)[S-]  189 ± 3  40 ± 3
C=C=COC(C)(C[SiH3])N(C)S>>C=C[C@H]1O[C@](C)(N(C)S)C[SiH2]1  199 ± 3  -154 ± 3
COCC1CO1>>C=[O+][CH-]COC  248 ± 8  186 ± 1
COCC1CO1>>COCCC=O  252 ± 8  -96 ± 1
COCC1CO1>>COCC(C)=O  259 ± 8  -117 ± 1
COCC1CO1>>CO/C=C/CO  267 ± 1  -64 ± 1
COCC1CO1>>CO/C=C\CO  274 ± 1  -54 ± 1
COCC1CO1>>COC1COC1  319 ± 1  -5 ± 1
COCC1CO1>>C=COCOC  332 ± 1  -46 ± 1
COCC1CO1>>C=C1CO1.CO  343 ± 1  94 ± 1
COCC1CO1>>OCC1COC1  348 ± 1  -42 ± 1
C/C(Cl)=C(\O)C#N>>CC(Cl)C(=O)C#N  285 ± 2  -17 ± 2
C/C(Cl)=C(\O)C#N>>C=C(Cl)C(=O)C#N.[H][H]  285 ± 2  134 ± 2
C/C(Cl)=C(\O)C#N>>C/C(Cl)=C(\[O-])C#[NH+]  328 ± 2  184 ± 2
C/C(Cl)=C(\O)C#N>>C=C=C(O)C#N.Cl  352 ± 2  146 ± 2
C/C(Cl)=C(\O)C#N>>C=C(Cl)C(O)=C=N  395 ± 2  127 ± 2
C#N.ClC1CO1>>N#CC(Cl)CO  243 ± 2  -157 ± 2
C=C(/C(O)=C/C)C(N)CO>>C[C@H]1CC([C@H](N)CO)=C1O  197 ± 3  27 ± 3
C=C(/C(O)=C/C)C(N)CO>>C=C1[C@H](N)CO[C@@]1(O)CC  206 ± 3  -39 ± 3
C=C(/C(O)=C/C)C(N)CO>>C[C@H]1C(=O)[C@]1(C)[C@@H](N)CO  240 ± 3  71 ± 3
C=C(/C(O)=C/C)C(N)CO>>C=C(C(=O)CC)C(N)CO  269 ± 3  -33 ± 3
C=C(/C(O)=C/C)C(N)CO>>C=C=C(O)CC.N=CCO  272 ± 3  160 ± 3
C=C(/C(O)=C/C)C(N)CO>>C=C(CN)/C(O)=C/C.C=O  422 ± 3  102 ± 3
CC(C)([SiH3])C(=O)CO>>CC(C)=C(CO)O[SiH3]  128 ± 2  -43 ± 2
CC(C)([SiH3])C(=O)CO>>CC(C)=C(O)CO[SiH3]  198 ± 2  -47 ± 2
CC(C)([SiH3])C(=O)CO>>CC(C)([SiH3])C1(O)CO1  237 ± 2  88 ± 2
CC(C)([SiH3])C(=O)CO>>CC(=O)C(C)(C)[SiH2]O  332 ± 2  -182 ± 2
C=C(Br)C(=S)CC(C)C>>C=C(S)C(=C)Br.C=CC  200 ± 3  124 ± 3
C=C(Br)C(=S)CC(C)C>>C/C(Br)=C1/CC(C)CS1  285 ± 9  -86 ± 3
C=C(Br)C(=S)CC(C)C>>C[C@H]1CC(=S)[C@@](C)(Br)C1  291 ± 9  -82 ± 3
C=C/C=C\OC.N#CCC1CO1>>CO[C@H]1C=CCC(C[C@H]2CO2)=N1  126 ± 4  -102 ± 4